[R]CC(=O)O with pyrrole (addition): calculated barriers against R (gas phase, electronic energies; relative to separate molecules; lowest routes found; ±0.03 eV)

R = vinyl: C=CCC(=O)O.c1cc[nH]c1 → C=CCC(=O)OC1CC=CN1

R,barrier / eV,reaction energy / eV
vinyl,1.51,0.28
oxiranyl,1.42,0.25
fluoromethyl,1.36,0.23
ethyl,1.49,0.24
amino,1.46,0.23